Loss of formaldehyde, calculated (gas phase, no zero-point energy; products apart; closed-shell steps only)

(barrier, reaction energy; eV)
- CP(C)/C=C/C([SiH3])C=O → C=O.CP(C)/C=C/C=[SiH2]: 2.87 ± 0.03, +1.95 ± 0.03
- COCOCOC → C=O.COCOC: 3.02 ± 0.01, +0.72 ± 0.01
- CSCOCOCC1CO1 → C=O.CSCOCC1CO1: 3.33 ± 0.03, +0.67 ± 0.03
- COCOC → C=O.COC: 3.42 ± 0.01, +0.74 ± 0.01
- O=CC(/C=C/B(O)O)C1CCC1 → C=O.OB(O)C=C=CC1CCC1: 3.80 ± 0.04, +1.49 ± 0.04
- CNCC(=O)CO → C=O.CNCC=O: 4.44 ± 0.02, +1.14 ± 0.02